Computed reactions and barriers (gas phase, electronic energies; reactants and products apart; machine-learned potential)

C(#[CH:1])[CH:2]1CCC1.CO[CH:4]=[CH2:3]>>CO[CH:4]([CH:1]=C=[C:2]1CCC1)[CH3:3]
broken C2-H5; formed C1-C4, H5-C3
ΔE -1.03 ± 0.02 eV   barrier 1.67 ± 0.02 eV


COC(O)[CH:3]=[O:4].O=C1O[CH:2]1C=[O:1]>>CO[C@@H](O)[C@@H:3]([O:1]/C=[C:2]1/OC1=O)[OH:4]
broken C2-H5; formed O1-C3, H5-O4
ΔE 0.07 ± 0.02 eV   barrier 1.85 ± 0.02 eV


C1CC1[O:2][Cl:1].C[C:3]1=[CH:4]C1CF>>C[C@:3]1([O:2]C2CC2)[C@@H](CF)[C@H:4]1[Cl:1]
broken Cl1-O2; formed Cl1-C4, O2-C3
ΔE -3.25 ± 0.03 eV   barrier 1.37 ± 0.09 eV


CN=[C:1]=C=[N:2][CH2:3][CH2:4]CO>>C/N=[CH:1]\C#[N:2].OC[CH:4]=[CH2:3]
broken N2-C3, C4-H5; formed C1-H5
ΔE -0.82 ± 0.03 eV   barrier 1.32 ± 0.03 eV

OCCCN=[C:3]=C=[N:2][CH3:1]>>OCCC/N=[C:3](\C#[N:2])[CH3:1]
broken C1-N2; formed C1-C3
ΔE -2.18 ± 0.03 eV   barrier 2.17 ± 0.09 eV


C=CC(=N)[C@]([C@@H](C)O)([NH2:1])[SH:2]>>C=CC(=N)[C@]([C@@H](C)O)([NH3+:1])[S-:2]
broken S2-H3; formed N1-H3
ΔE 0.25 ± 0.03 eV   barrier 0.96 ± 0.03 eV

C=CC(=[NH:1])[C@:2](N)(S)[C@@H:3](C)[OH:4]>>C=C/C([NH2:1])=[C:2](\N)S.C[CH:3]=[O:4]
broken C2-C3, O4-H5; formed N1-H5
ΔE 0.62 ± 0.03 eV   barrier 1.79 ± 0.03 eV

C[C@@H](O)[C@@:3](S)([C:2](=N)C=[CH2:1])[NH2:4]>>CC(O)[C:3](S)=[NH:4].N=[C:2]=C[CH3:1]
broken C2-C3, N4-H5; formed C1-H5
ΔE 1.03 ± 0.03 eV   barrier 2.62 ± 0.03 eV


C[C:1]1=[N:2][C:3]12[S:4][N:5]2CN>>C[C:1]#[N:2].NC[N:5]=[C:3]=[S:4]
broken C1-C3, N2-C3, S4-N5
ΔE -2.60 ± 0.03 eV   barrier 1.21 ± 0.09 eV

CC1=N[C:1]12S[N:2]2CN>>CC1=N[C-:1]1/[S+]=[N:2]/CN
broken C1-N2
ΔE 0.93 ± 0.03 eV   barrier 1.61 ± 0.03 eV

CC1=[N:1][C:2]12S[N:3]2[CH2:4]N>>CC1=[C:2](S/[N:3]=[CH:4]\N)[NH:1]1
broken C2-N3, C4-H5; formed N1-H5
ΔE 0.19 ± 0.02 eV   barrier 2.10 ± 0.03 eV